Calculated reactions, lowest barriers found (gas phase, no zero-point energy; products apart; machine-learned potential, ±0.5 kcal/mol)

Start: C=N[Si](C)(O)NC

| product | barrier (kcal/mol) | reaction energy (kcal/mol) | kind |
|---|---|---|---|
| C=[NH+][Si](C)([O-])NC | 40.1 | 22.7 | [1,3] hydrogen shift |
| C.C=N[Si](=O)NC | 61.8 | 36.0 | loss of methane |
| C#N.CN[SiH](C)O | 68.4 | 26.0 | loss of hydrogen cyanide |